Isomers by computed energy, kcal/mol (gas phase, electronic energies; best shapes found; ±0.5 kcal/mol)

isomer,energy
CC(=S)C(O)C=N,0.0
C/C(S)=C/OC=N,1.6
CC(=S)[C@H]1O[C@H]1N,13.7
C/C([S-])=C\OC=[NH2+],35.8